Easiest reactions found, calculated (gas phase, electronic energies; relative to separate molecules; products apart, ions in contact; closed-shell steps only)

CC1=C(C)C1CO
1. C=O.CC1=CC1C; activation energy 198 ± 1 kJ/mol, ΔE = +99 ± 1 kJ/mol
2. C=C1C(C)=C1C.O; activation energy 352 ± 1 kJ/mol, ΔE = +49 ± 1 kJ/mol

---

C#CCC1CN1.C=[N+](C)[O-]
1. CN1CC=C(CC2CN2)O1; activation energy 54 ± 3 kJ/mol, ΔE = -198 ± 3 kJ/mol

---

O=C1CNOCC(=O)C1
1. C=C(O)CC(=O)CN=O; activation energy 212 ± 3 kJ/mol, ΔE = +99 ± 3 kJ/mol
2. O=C1CN2OCC2(O)C1; activation energy 223 ± 3 kJ/mol, ΔE = +40 ± 3 kJ/mol
3. C=O.O=C1CNC(=O)C1; activation energy 225 ± 9 kJ/mol, ΔE = -138 ± 3 kJ/mol
4. N=CC(=O)CC(=O)CO; activation energy 244 ± 3 kJ/mol, ΔE = -114 ± 3 kJ/mol
5. O=C1C=C(O)CNOC1; activation energy 266 ± 3 kJ/mol, ΔE = +19 ± 3 kJ/mol
6. O=C1C=C(O)CONC1; activation energy 268 ± 3 kJ/mol, ΔE = +20 ± 3 kJ/mol
7. O=C1CON2CC2(O)C1; activation energy 271 ± 3 kJ/mol, ΔE = +81 ± 3 kJ/mol
8. O=C1CNOC=C(O)C1; activation energy 295 ± 3 kJ/mol, ΔE = +55 ± 3 kJ/mol

---

C#N.CSC1CN1
1. CSC1CN=CN1; activation energy 262 ± 9 kJ/mol, ΔE = -161 ± 2 kJ/mol

---

CC#CC1CN1.[SiH4]
1. CC#CC(C)N[SiH3]; activation energy 249 ± 2 kJ/mol, ΔE = -225 ± 2 kJ/mol
2. CC#CC1([SiH3])CN1.[H][H]; activation energy 324 ± 2 kJ/mol, ΔE = +21 ± 2 kJ/mol

---

C[Si](C)(C)C1CN1.Cl
1. C[Si](C)(C)C1C[NH2+]1.[Cl-]; activation energy -42 ± 2 kJ/mol, ΔE = -49 ± 2 kJ/mol
2. C.C[Si](C)(Cl)C1CN1; activation energy 154 ± 2 kJ/mol, ΔE = -124 ± 2 kJ/mol
3. CNC(Cl)[Si](C)(C)C; activation energy 186 ± 2 kJ/mol, ΔE = -118 ± 2 kJ/mol
4. C[Si](C)(C)CCNCl; activation energy 197 ± 3 kJ/mol, ΔE = -24 ± 2 kJ/mol